Computed reactant, transition state and product (gas phase, electronic energies; ±0.8 kcal/mol)

C=CCOC(=O)CS(C)(=O)=O → C=CCOC(=O)C=S(C)(=O)O ([1,3] hydrogen shift)

Start (Å)
C -0.980 -1.324 3.316
C -1.535 -1.641 2.148
C -0.732 -1.976 0.935
O -0.959 -0.995 -0.107
C -0.186 0.088 -0.049
O 0.666 0.292 0.779
C -0.494 1.037 -1.178
S 0.826 1.055 -2.386
C 2.160 1.848 -1.553
O 1.191 -0.306 -2.642
O 0.387 1.903 -3.453
H -1.583 -1.101 4.182
H 0.095 -1.279 3.425
H -2.612 -1.666 2.037
H 0.330 -2.012 1.162
H -1.051 -2.911 0.486
H -1.373 0.733 -1.740
H -0.615 2.051 -0.801
H 2.996 1.805 -2.246
H 2.379 1.306 -0.638
H 1.884 2.878 -1.350

Saddle point (Å), 55.4 kcal/mol above the start
C -0.698 -0.248 3.234
C -1.643 -0.505 2.333
C -1.505 -1.563 1.289
O -1.463 -0.959 -0.021
C -0.240 -0.573 -0.434
O 0.778 -0.795 0.187
C -0.335 0.086 -1.738
S 1.032 0.961 -2.304
C 2.181 1.499 -1.087
O 1.662 -0.266 -2.942
O 0.700 2.047 -3.170
H -0.825 0.525 3.978
H 0.230 -0.804 3.238
H -2.560 0.072 2.319
H -0.608 -2.156 1.446
H -2.379 -2.210 1.257
H 0.557 -0.726 -2.676
H -1.273 0.574 -1.969
H 3.055 1.840 -1.636
H 2.402 0.660 -0.435
H 1.724 2.322 -0.544

Product (Å), 33.4 kcal/mol from the start
C -0.516 -0.692 3.326
C -1.516 -0.687 2.447
C -1.547 -1.574 1.247
O -1.569 -0.793 0.037
C -0.354 -0.430 -0.435
O 0.694 -0.804 0.065
C -0.473 0.419 -1.584
S 0.871 1.024 -2.278
C 1.990 1.777 -1.153
O 1.838 -0.169 -2.688
O 0.610 1.893 -3.382
H -0.526 -0.050 4.195
H 0.338 -1.340 3.189
H -2.359 -0.018 2.577
H -0.689 -2.240 1.236
H -2.466 -2.153 1.208
H 1.288 -0.944 -2.865
H -1.396 0.807 -1.972
H 2.938 1.920 -1.667
H 2.091 1.109 -0.301
H 1.545 2.727 -0.873

Bond lengths, start to saddle to product (Å; atoms in order): C7-H17 1.09, 1.53, 2.57; O10-H17 2.91, 1.23, 0.97


C=C(/C=C/N(C)C)S(C)(=O)=O → C=C(/C=C/N(C)C)S(=C)(=O)O ([1,3] hydrogen shift)

Start (Å)
C -1.440 1.068 2.048
C -1.183 0.021 1.256
C 0.071 -0.317 0.594
C 0.916 0.640 0.157
S -2.508 -1.126 0.983
C -2.899 -0.895 -0.725
O -3.648 -0.726 1.754
O -1.970 -2.450 1.128
N 2.174 0.450 -0.349
C 2.646 1.419 -1.318
C 2.611 -0.909 -0.568
H -2.434 1.231 2.436
H -0.648 1.750 2.326
H 0.293 -1.368 0.475
H 0.620 1.682 0.223
H -3.664 -1.633 -0.959
H -2.006 -1.068 -1.317
H -3.279 0.113 -0.865
H 2.350 2.417 -1.003
H 2.242 1.235 -2.320
H 3.732 1.380 -1.370
H 3.658 -0.900 -0.864
H 2.515 -1.479 0.355
H 2.027 -1.411 -1.348

Saddle point (Å), 62.4 kcal/mol above the start
C -1.290 1.023 2.228
C -1.150 0.063 1.308
C 0.058 -0.311 0.581
C 0.929 0.634 0.164
S -2.620 -0.808 0.849
C -3.016 -0.824 -0.801
O -3.693 -0.474 1.733
O -2.164 -2.271 0.831
N 2.160 0.421 -0.394
C 2.643 1.417 -1.328
C 2.539 -0.941 -0.690
H -2.258 1.250 2.648
H -0.423 1.569 2.573
H 0.224 -1.362 0.395
H 0.675 1.680 0.292
H -2.738 -2.248 -0.218
H -2.122 -0.676 -1.403
H -3.844 -0.174 -1.059
H 2.368 2.408 -0.973
H 2.227 1.278 -2.332
H 3.728 1.360 -1.391
H 3.579 -0.956 -1.008
H 2.439 -1.553 0.204
H 1.921 -1.379 -1.483

Product (Å), 47.9 kcal/mol from the start
C -1.269 0.861 2.301
C -1.145 -0.024 1.305
C 0.071 -0.344 0.562
C 0.917 0.635 0.177
S -2.650 -0.768 0.701
C -3.016 -0.627 -0.864
O -3.707 -0.450 1.613
O -2.100 -2.261 0.849
N 2.149 0.476 -0.400
C 2.581 1.513 -1.315
C 2.558 -0.862 -0.754
H -2.234 1.074 2.733
H -0.394 1.364 2.686
H 0.262 -1.382 0.331
H 0.638 1.668 0.350
H -2.658 -2.789 0.256
H -2.223 -0.861 -1.558
H -3.717 0.165 -1.077
H 2.284 2.485 -0.926
H 2.146 1.391 -2.313
H 3.665 1.493 -1.405
H 3.595 -0.842 -1.079
H 2.478 -1.512 0.117
H 1.944 -1.284 -1.559

Bond lengths, start to saddle to product (Å; atoms in order): C6-H16 1.09, 1.56, 2.46; O8-H16 2.81, 1.20, 0.97